Computed reactions, easiest found (gas phase, no zero-point energy; reactants and products apart)

# N=C1NC1S.O=C(Cl)CF
- Cl.N=C1C(S)N1C(=O)CF: activation energy 23 ± 1 kcal/mol, ΔE -7 ± 1 kcal/mol

---

# CC(N)C(=S)S.S=C=C1OCO1
- CC(N)C(=S)SC1(C=S)OCO1: activation energy 15 ± 2 kcal/mol, ΔE -34 ± 2 kcal/mol  (addition)

---

# C=C(O)C(Cl)CC
- C=C(O)/C=C/C.Cl: activation energy 54 ± 1 kcal/mol, ΔE 15 ± 1 kcal/mol  (loss of hydrogen chloride)
- CC[C@@H]1C[C@@]1(O)Cl: activation energy 58 ± 1 kcal/mol, ΔE 12 ± 1 kcal/mol
- C/C(O)=C/Cl.C=C: activation energy 59 ± 1 kcal/mol, ΔE 24 ± 1 kcal/mol  (loss of ethylene)
- CCC(Cl)C(C)=O: activation energy 60 ± 1 kcal/mol, ΔE -10 ± 1 kcal/mol  ([1,3] hydrogen shift)
- C=C(O)CC(C)Cl: activation energy 76 ± 1 kcal/mol, ΔE -1 ± 1 kcal/mol
- C#CC(Cl)CC.O: activation energy 86 ± 1 kcal/mol, ΔE 33 ± 1 kcal/mol  (loss of water)
- C=C=O.CCCCl: activation energy 95 ± 1 kcal/mol, ΔE 17 ± 1 kcal/mol  (loss of ketene)